Computed reactions and their energies (gas phase, no zero-point energy; reactants and products apart; from a machine-learned potential, ±0.4 kcal/mol)

C#C/C=C/OS(=O)(=O)O

| product | reaction energy (kcal/mol) | kind |
|---|---|---|
| C#CCC=O.O=S(=O)=O | +17.4 |  |
| C#CC1COS(=O)(=O)O1 | -0.8 |  |
| C#CC#C.O=S(=O)(O)O | +25.6 |  |
| C=C=C[C]OS(=O)(=O)O | +50.5 | [1,4] hydrogen shift |

---

C=CC=C.C=COC(C)=O

| product | reaction energy (kcal/mol) | kind |
|---|---|---|
| CC(=O)OC1CC=CCC1 | -46.3 | [4+2] cycloaddition |
| C=C[C@H]1C[C@@H](OC(C)=O)C1 | -21.1 | [2+2] cycloaddition |
| C=COC1(C)CC=CCO1 | -10.2 | [4+2] cycloaddition |
| C=COC(=C)OC(C)C=C | +14.0 | addition |
| C=C=CCC(C)(O)OC=C | +13.7 | addition |